Calculated reactions, lowest barriers found (gas phase, no zero-point energy; products apart; machine-learned potential, ±1.1 kcal/mol)

Reactions of O=C1N[C@@H](c2ccc(C(F)(F)F)cc2)[C@@H]1Br

| product | barrier (kcal/mol) | reaction energy (kcal/mol) |
|---|---|---|
| FC(F)(F)c1ccc(/C=C/Br)cc1.N=C=O | 50.6 | +8.0 |
| FC(F)(F)c1ccccc1.O=C1NC=C1Br | 108.3 | +49.3 |